Computed reactions, easiest found (gas phase, electronic energies; reactants and products apart; closed-shell steps only)

Reactions of C=C=C(CCl)C(C)(C)S

| product | barrier (eV) | reaction energy (eV) | kind |
|---|---|---|---|
| CC#CCCl.CC(C)=S | 1.99 ± 0.03 | 0.85 ± 0.03 |  |
| C#CC(=C)C(C)(C)S.Cl | 2.22 ± 0.03 | 0.76 ± 0.03 | loss of hydrogen chloride |
| CC1=C(CCl)C(C)(C)S1 | 2.42 ± 0.09 | -0.88 ± 0.03 |  |
| C=C(C)S.CC#CCCl | 2.72 ± 0.03 | 1.04 ± 0.03 |  |
| C=C=CCCl.CC(C)=S | 3.33 ± 0.03 | 0.90 ± 0.03 |  |

Reactions of BSCCC=C.NC1NN2ON12

| product | barrier (eV) | reaction energy (eV) | kind |
|---|---|---|---|
| BSCCCCN1C(N)N2ON12 | 2.64 ± 0.04 | -0.75 ± 0.04 | addition |

Reactions of C=C(C/C(O)=C\C)C(C)F

| product | barrier (eV) | reaction energy (eV) | kind |
|---|---|---|---|
| C=C[C@@]1(O)C[C@]1(C)[C@@H](C)F | 1.95 ± 0.03 | 0.42 ± 0.03 |  |
| C[C@@H](F)[C@]1(C)CC(=O)[C@@H]1C | 2.05 ± 0.03 | -0.47 ± 0.03 |  |
| C=CC(=C)C/C(O)=C\C.F | 2.70 ± 0.03 | 0.54 ± 0.03 | loss of hydrogen fluoride |
| C#CC(C)F.C=C(O)CC | 3.11 ± 0.03 | 1.69 ± 0.03 |  |
| C[C@@H]1C[C@]2([C@@H](C)F)C[C@]12O | 3.20 ± 0.09 | 0.49 ± 0.03 |  |
| C=C(CC#CC)C(C)F.O | 3.44 ± 0.03 | 1.13 ± 0.03 | loss of water |

Reactions of FCC1CC2=C1OCC2

| product | barrier (eV) | reaction energy (eV) | kind |
|---|---|---|---|
| C=C1CCO/C1=C\CF | 1.36 ± 0.03 | -1.12 ± 0.03 | ring opening |
| O=C1C(CF)CC12CC2 | 1.77 ± 0.09 | -0.82 ± 0.03 | [1,3] shift of a group |
| C=C1CC2=C1OCC2.F | 2.83 ± 0.03 | 0.49 ± 0.03 | loss of hydrogen fluoride |
| FC[C@@]12C[C@@]13CCO[C@@H]23 | 3.30 ± 0.03 | 0.28 ± 0.03 |  |
| FCC1CC2=C1[OH+]C[CH-]2 | 3.59 ± 0.03 | 2.74 ± 0.03 | hydrogen shift |

Reactions of CC(C)(O)C(O)N=O

| product | barrier (eV) | reaction energy (eV) | kind |
|---|---|---|---|
| CC(C)=O.O/C=N/O | 1.25 ± 0.02 | -0.15 ± 0.02 | loss of acetone |
| C=C(C)O.O/C=N\O | 1.50 ± 0.03 | 0.14 ± 0.02 |  |
| CC(C)(O)O/N=C/O | 2.64 ± 0.09 | -0.67 ± 0.02 | [1,3] shift of a group |

Reactions of CCC(C)(C)/C(N)=N\O

| product | barrier (eV) | reaction energy (eV) | kind |
|---|---|---|---|
| CCC(C)(C)C(=N)NO | 2.01 ± 0.03 | 0.14 ± 0.03 | [1,3] hydrogen shift |
| CCC(C)(C)/C(N)=[NH+]\[O-] | 2.37 ± 0.03 | 0.58 ± 0.03 | [1,2] hydrogen shift |
| C.CC/C(C)=C(/N)N=O | 3.29 ± 0.03 | 1.23 ± 0.03 | loss of methane |
| CC.CC(C)=C(N)N=O | 3.31 ± 0.03 | 1.32 ± 0.03 | loss of ethane |
| C.CC/C(C)=C(\N)N=O | 3.45 ± 0.03 | 1.23 ± 0.03 | loss of methane |
| CCC(C)(C)C(N)N=O | 3.57 ± 0.03 | 0.78 ± 0.03 | [1,3] hydrogen shift |

Reactions of C/C=C(\C[SiH3])C(N)S

| product | barrier (eV) | reaction energy (eV) | kind |
|---|---|---|---|
| C/C=C(\C[SiH3])C([NH3+])[S-] | 1.36 ± 0.02 | 0.89 ± 0.02 | [1,3] hydrogen shift |
| C/C=C(/C=N)C[SiH3].S | 1.51 ± 0.02 | 0.45 ± 0.02 | loss of hydrogen sulfide |
| C/C=C\C[SiH3].NC=S | 2.98 ± 0.03 | 0.34 ± 0.02 |  |

Reactions of CC1=CC(C)ON(C)O1

| product | barrier (eV) | reaction energy (eV) | kind |
|---|---|---|---|
| C/C=C\C(C)=O.CN=O | 1.01 ± 0.03 | -0.01 ± 0.03 | retro-[4+2] cycloaddition |
| C=NOC(C)CC(C)=O | 1.42 ± 0.03 | -1.35 ± 0.03 |  |
| CNO/C(C)=C\C(C)=O | 2.23 ± 0.09 | -1.05 ± 0.03 |  |
| C=NO/C(C)=C\C(C)O | 2.66 ± 0.03 | -0.75 ± 0.03 |  |
| C=C/C=C(/C)ON(C)O | 3.12 ± 0.03 | 0.64 ± 0.03 |  |